Computed reactant, transition state and product (electronic energies, gas phase; ±0.3 kcal/mol)

ONCF → C=NO.F (loss of hydrogen fluoride)

Reactant (Å):
O -1.358 -0.111 -0.708
N -0.148 -0.698 -0.226
C 0.687 0.320 0.291
F 0.147 0.961 1.400
H -1.398 -0.428 -1.612
H -0.438 -1.312 0.527
H 1.619 -0.143 0.608
H 0.851 1.074 -0.472

Transition state (Å), 50.9 kcal/mol above it:
O 0.089 0.709 1.431
N 0.419 -0.050 0.318
C -0.073 0.348 -0.809
F -1.105 -1.505 -0.623
H 0.870 0.661 1.991
H 0.188 -1.082 0.364
H 0.127 -0.245 -1.680
H -0.532 1.327 -0.861

Product (Å), at -5.3 kcal/mol:
O 0.069 0.764 1.089
N -0.013 0.060 -0.102
C -0.220 0.819 -1.099
F 0.341 -2.216 1.110
H 0.215 0.071 1.744
H 0.203 -1.566 0.442
H -0.296 0.339 -2.062
H -0.317 1.891 -0.988

Changing bonds at start, saddle and product (Å; atoms numbered as listed): N2-H6 1.01, 1.06, 1.73; C3-F4 1.39, 2.13, 3.80; F4-H6 2.50, 1.68, 0.94